Computed reactions, easiest found (gas phase, no zero-point energy; relative to the pair in contact; products in contact; ±0.7 kcal/mol)

From C=[N+]([O-])[O-].CCS(=O)(=O)Cl

| product | reaction energy (kcal/mol) | barrier (kcal/mol) |
|---|---|---|
| C=[N+]([O-])OS(=O)(=O)CC.[Cl-] | -7.3 | 6.5 |
| C=[N+]([O-])O.CC=S(=O)([O-])Cl | 10.8 | 11.1 |
| CCS(=O)(=O)C[N+](=O)[O-].[Cl-] | -19.7 | 12.1 |
| C=[N+]([O-])OCC.O=S([O-])Cl | -17.6 | 21.4 |
| CC=S(=O)([O-])Cl.C[N+](=O)[O-] | -3.2 | 23.3 |